Hydrogen shift, carried by another molecule: 4 computed examples (gas phase, electronic energies; reactants and products apart; closed-shell steps only; ±0.8 kcal/mol)

(reaction energy, barrier; kcal/mol)
COCC(=S)Cl.N/C=C\C(=O)O | CO/C=C(\S)Cl.N/C=C\C(=O)O | 3 | 28
CC(=O)OCOS(C)(=O)=O.c1c[nH]cn1 | C1=NC=NC1.CC(=O)OCOS(C)(=O)=O | 16 | 55
CC(=O)OCOS(C)(=O)=O.NO | CC(=O)OCOS(C)(=O)=O.[NH3+][O-] | 25 | 56
CC(=O)O.COS(C)(=O)=O | C=S(=O)(O)OC.CC(=O)O | 49 | 75